Isomers by computed energy, kJ/mol (gas phase, electronic energies; best shapes found; from a machine-learned potential)

| isomer | energy |
|---|---|
| NCC(=O)OC(=O)CCF | 0 |
| NCC(=O)O/C(O)=C/CF | 77 ± 3 |
| O=C(CCF)OC1(O)CN1 | 102 ± 3 |

---

| isomer | energy |
|---|---|
| CC(=O)OCC(=O)OC(C)=O | 0 |
| CC(=O)CC(=O)OCC(=O)O | 2 ± 2 |
| CC(=O)O/C=C(/O)OC(C)=O | 79 ± 2 |
| CC(=O)O/C=C(\O)OC(C)=O | 80 ± 2 |
| C=C(O)OC(=O)COC(C)=O | 84 ± 2 |

---

| isomer | energy |
|---|---|
| CCN1CC(N)=C(S)C1NC | 0 |
| CCN1CC(N)=C([S-])C1[NH2+]C | 41 ± 3 |
| CCN1CC(=[NH2+])[C@H]([S-])[C@H]1NC | 86 ± 3 |
| C=C(N)[C@]1(S)[C@H](NC)N1CC | 107 ± 3 |

---

| isomer | energy |
|---|---|
| CCNc1cc(S)ns1 | 0 |
| CCN/C=C1\S2=NC12S | 156 ± 3 |
| CCN/C=C/C(=S)N=S | 197 ± 9 |
| CCN/C=C1/S/C1=N\S | 221 ± 3 |
| CCNC#C/C(S)=N\S | 232 ± 3 |
| CCN/C=C1\C(=S)N1S | 297 ± 3 |
| CCNC=C=C(S)N=S | 302 ± 3 |
| CC[N-]C=C=C(S)N=[SH+] | 418 ± 3 |

---

| isomer | energy |
|---|---|
| CS(=O)(=O)CC(=O)OC(=O)CCO | 0 |
| CS(=O)(=O)/C=C(\O)OC(=O)CCO | 54 ± 4 |
| CS(=O)(=O)CC(=O)OC1(O)CCO1 | 61 ± 4 |
| CS(=O)(=O)CC(=O)O/C(O)=C/CO | 70 ± 4 |
| CS(=O)(O)=CC(=O)OC(=O)CCO | 127 ± 4 |
| C=S(=O)(O)CC(=O)OC(=O)CCO | 204 ± 4 |
| C=S1(=O)CC(O)(OC(=O)CCO)O1 | 225 ± 4 |

---

| isomer | energy |
|---|---|
| C=CCCC(O)=C=O | 0 |
| C=C(C)COC#CO | 160 ± 1 |
| C=CCCOC#CO | 171 ± 1 |
| O[C@H]1[C]OC[C@@H]2C[C@@H]21 | 175 ± 1 |
| OC#COCC1CC1 | 194 ± 1 |
| O/C=[C-]/[O+]=C\C1CC1 | 299 ± 1 |